Computed reactions, easiest found (gas phase, no zero-point energy; reactants and products apart; closed-shell steps only)

CC(C)(S)OCC=O

| product | barrier (kcal/mol) | reaction energy (kcal/mol) |
|---|---|---|
| CC1(C)OCC(O)S1 | 40.2 ± 0.6 | -13.2 ± 0.6 |
| CC(C)=S.O=CCO | 41.9 ± 0.6 | 11.3 ± 0.6 |
| CC(C)(S)O/C=C/O | 71.0 ± 0.6 | 9.3 ± 0.6 |
| COC(C)(C)SC=O | 74.1 ± 0.6 | -3.9 ± 0.6 |
| C.CC(=S)OCC=O | 79.3 ± 0.6 | 5.8 ± 0.6 |
| CC(CS)OCC=O | 87.8 ± 0.6 | 4.1 ± 0.6 |

OCSC#CS.SC1NCS1

| product | barrier (kcal/mol) | reaction energy (kcal/mol) |
|---|---|---|
| OCS[C][C@H](S)S[C@H]1NCS1 | 41.9 ± 2.1 | 9.7 ± 0.8 |

CC=C=C=CCCBr

| product | barrier (kcal/mol) | reaction energy (kcal/mol) |
|---|---|---|
| Br.C=CC=C=C=CC | 57.0 ± 0.6 | 16.7 ± 0.6 |
| CCC#C[C@H]1C[C@H]1Br | 78.7 ± 2.1 | 1.7 ± 0.6 |